Computed reactions and their energies (gas phase, no zero-point energy; products apart; closed-shell steps only; machine-learned potential, ±3 kJ/mol)

**CP(C)C(O)OCCF**

| product | reaction energy (kJ/mol) |
|---|---|
| CP(C)C=O.OCCF | 50 |
| CP(C)C1OCCO1.F | 23 |
| CP(C)(O)=COCCF | 48 |
| C=CF.CP(C)C(O)O | 64 |
| C[C@@H](F)O[C@@H](O)P(C)C | -45 |

---

**CO/C(=C(/C)CN)C(C)C**

| product | reaction energy (kJ/mol) |
|---|---|
| C.C=C(CN)/C(=C/C)OC | 68 |
| CC(C)=C=C(C)CN.CO | 102 |

---

**CC1C=C(F)C(Cl)=C1**

| product | reaction energy (kJ/mol) |
|---|---|
| CC1=CC(F)=C(Cl)C1 | -10 |
| CC1=CC(Cl)=C(F)C1 | -5 |
| CC1C=CC(F)=C1Cl | -2 |
| CC1C=CC(Cl)=C1F | 4 |
| FC1=C(Cl)[C@@H]2C[C@@H]2C1 | 39 |